Computed reactions, easiest found (electronic energies, gas phase; products apart, ions in contact)

# C/C(O)=[NH+]/C(C)O
  C/C=[NH+]/C(C)=O.O   activation energy 17.8 ± 0.5 kcal/mol, ΔE 10.6 ± 0.5 kcal/mol
  C/C(O)=N/C(C)[OH2+]   activation energy 45.9 ± 0.5 kcal/mol, ΔE 38.4 ± 0.5 kcal/mol

* * *

# CP[C@@]1(N)C(S)=N[SiH2][C@H]1C
  CP[C@@]1(N)C(=S)N[SiH2][C@H]1C   activation energy 27.0 ± 0.7 kcal/mol, ΔE -15.1 ± 0.7 kcal/mol
  CC1[SiH2]N=C(S)C1=N.CP   activation energy 52.0 ± 2.1 kcal/mol, ΔE 17.0 ± 0.7 kcal/mol
  CP[C@@]12N[C@]1(S)N[SiH2][C@H]2C   activation energy 71.1 ± 0.7 kcal/mol, ΔE 15.4 ± 0.7 kcal/mol
  CC[SiH2]/N=C(S)\C(N)=P\C   activation energy 84.5 ± 0.8 kcal/mol, ΔE 7.0 ± 0.7 kcal/mol

* * *

# C#C/C(CC)=C(\O)C(C)C
  C=C=C(CC)C(=O)C(C)C   activation energy 37.2 ± 0.4 kcal/mol, ΔE -9.8 ± 0.4 kcal/mol

* * *

# O=NC1=CC/C(=C/S)O1
  [O-]/N=C1/CC=C(C=[SH+])O1   activation energy 53.1 ± 2.1 kcal/mol, ΔE 21.1 ± 2.1 kcal/mol
  O=[N+]=C=CC/C([O-])=C/S   activation energy 55.0 ± 2.5 kcal/mol, ΔE 35.5 ± 2.1 kcal/mol
  O=NC1=CCC([C]S)O1   activation energy 63.0 ± 0.6 kcal/mol, ΔE 45.5 ± 0.7 kcal/mol
  O=NC(=O)/C=C\C=C/S   activation energy 78.1 ± 2.1 kcal/mol, ΔE 6.3 ± 2.1 kcal/mol
  O=NC(=O)CC=C=CS   activation energy 83.8 ± 2.1 kcal/mol, ΔE 18.8 ± 2.1 kcal/mol
  O=NC1=CCC(C=S)O1   activation energy 84.2 ± 0.7 kcal/mol, ΔE 9.3 ± 0.7 kcal/mol

* * *

# CN1[C@H](Cl)C=N[C@@H]1F
  C/N=C/C(Cl)/N=C\F   activation energy 36.0 ± 0.6 kcal/mol, ΔE 15.2 ± 0.6 kcal/mol
  CN1C=N[C@@H](F)[C@H]1Cl   activation energy 52.4 ± 0.6 kcal/mol, ΔE -1.8 ± 0.6 kcal/mol

* * *

# C/C=C(\Br)O/C(C)=C(\C)[SiH3]
  C=C=C(C)[SiH3].CCC(=O)Br   activation energy 49.3 ± 0.7 kcal/mol, ΔE 7.6 ± 0.7 kcal/mol